Computed activation energies (gas phase, no zero-point energy; ±0.6 kcal/mol)

reactant: N#C/C=N\CO
product: C=O.N#CC=N
barrier: 49.7 kcal/mol

reactant: N#C/C=N\CO
product: N=C=C/N=C/O
barrier: 52.4 kcal/mol

reactant: N#C/C=N\CO
product: O/C=N/C1C=N1
barrier: 56.4 kcal/mol

reactant: N#C/C=N\CO
product: N=C1C=NCO1
barrier: 60.4 kcal/mol

reactant: O=C=C1CSCOC1F
product: O=C(F)C1=COCSC1
barrier: 35.6 kcal/mol

reactant: O=C=C1CSCOC1F
product: C=O.O=C1SC/C1=C\F
barrier: 53.2 kcal/mol

reactant: O=C=C1CSCOC1F
product: C=C1C(=O)SCOC1F
barrier: 53.3 kcal/mol

reactant: O=C=C1CSCOC1F
product: C=C(C=O)C(F)OC=S
barrier: 59.3 kcal/mol

reactant: O=C=C1CSCOC1F
product: C=[S+]CC(=C=O)C([O-])F
barrier: 60.9 kcal/mol

reactant: O=C=C1CSCOC1F
product: O=CSC/C(C=O)=C/F
barrier: 61.6 kcal/mol